Computed reactions, easiest found (gas phase, no zero-point energy; reactants and products apart; from a machine-learned potential)

reaction, reaction energy, barrier (kcal/mol)
C=C(C)/C(=N\SC)OC -> C=C(C)C(=O)N(C)SC | -13 ± 1 | 54 ± 1
C=C(C)/C(=N\SC)OC -> C=O.CSN=C=C(C)C | 30 ± 1 | 69 ± 1
C=C(C)/C(=N\SC)OC -> C=C(C)[C]NSC.C=O | 61 ± 1 | 86 ± 1
C=C(C)/C(=N\SC)OC -> CS/N=C1/OCC1(C)C | -2 ± 1 | 99 ± 1
C#CC(C)(CO)OP(O)C=C -> C=C=C(C)OP(O)C=C.C=O | 21 ± 1 | 48 ± 1
C#CC(C)(CO)OP(O)C=C -> C[C@]12[C-]=C[C@H](C[OH+]C1)P(O)O2 | 42 ± 1 | 56 ± 1
C#CC(C)(CO)OP(O)C=C -> C=CP1OC(=C)C(C)(CO)O1 | -26 ± 1 | 61 ± 1
C#CC(C)(CO)OP(O)C=C -> C=CP(O)OC1(C)COC1=C | -9 ± 1 | 76 ± 1
C#CC(C)(CO)OP(O)C=C -> C=CP(O)OC1(C)C=COC1 | -26 ± 1 | 79 ± 1
COCO[SiH2]CCO -> C=O.CO[SiH2]CCO | 15 ± 1 | 40 ± 1
COCO[SiH2]CCO -> C=C[SiH2]OCOC.O | 12 ± 1 | 60 ± 1
COCO[SiH2]CCO -> COC=O.OCC[SiH3] | 26 ± 1 | 66 ± 1
COCO[SiH2]CCO -> C=O.COCO[SiH2]C | 16 ± 1 | 92 ± 1
CO[C@H](C)[C@@]1(Br)CO1 -> COC(C)C(=O)CBr | -22 ± 1 | 44 ± 1
CO[C@H](C)[C@@]1(Br)CO1 -> Br.CO/C(C)=C1\CO1 | 29 ± 1 | 52 ± 1
CO[C@H](C)[C@@]1(Br)CO1 -> CO[C@H](C)[C@H](Br)C=O | -19 ± 1 | 60 ± 2
CO[C@H](C)[C@@]1(Br)CO1 -> CO/C(C)=C(\Br)CO | -10 ± 1 | 68 ± 1
CO[C@H](C)[C@@]1(Br)CO1 -> CO[C@@]1(Br)CO[C@H]1C | -5 ± 1 | 80 ± 1
C=C=C=C=NC(=N)S -> C=C=CC#N.N#CS | -18 ± 1 | 25 ± 1
C=C=C=C=NC(=N)S -> C=C=CC#N.N=C=S | -26 ± 1 | 25 ± 1
C=C=C=C=NC(=N)S -> C=C=C=C=NC(N)=S | -11 ± 1 | 30 ± 1
C=C=C=C=NC(=N)S -> C=C=C=C=[NH+]C(=N)[S-] | 23 ± 1 | 35 ± 1
C=C=C=C=NC(=N)S -> C=C1C#CN=C(S)N1 | 11 ± 1 | 40 ± 1
O/C(Cl)=C(/F)Br.[SiH3]CC=S -> O=C(Cl)C(F)(Br)[SH+][CH-]C[SiH3] | 16 ± 1 | 20 ± 1
O/C(Cl)=C(/F)Br.[SiH3]CC=S -> O[C@](Cl)(S/C=C/[SiH3])[C@@H](F)Br | -26 ± 1 | 32 ± 1
O/C(Cl)=C(/F)Br.[SiH3]CC=S -> O[C@](Cl)(S[C@@H]1C[SiH2]1)[C@@H](F)Br | -17 ± 1 | 42 ± 1